Loss of methanethiol, calculated reaction energy and barrier (gas phase, electronic energies; products apart; closed-shell steps only; machine-learned potential, ±0.02 eV)

reaction energy, barrier in eV
CSC(=O)C(=O)CCN → CS.O=C1CCNC1=O: 0.22, 1.62
C=CC(S)(Cl)SC → C=CC(=S)Cl.CS: 0.57, 1.74
CC[C@@H](C)[C@H](O)SC → CCC(C)C=O.CS: 0.61, 2.10
CN[Si](C)(N)SC → CN[Si](C)=N.CS: 2.71, 2.57
CC[C@@H](C)[C@H](O)SC → CC/C(C)=C/O.CS: 0.93, 2.69
CN[Si](C)(N)SC → C/N=[Si](\C)N.CS: 2.84, 2.76